Loss of hydrogen fluoride, calculated barrier (gas phase, no zero-point energy; closed-shell steps only; machine-learned potential, ±2 kJ/mol)

barrier in kJ/mol
C=C1OC[C@@H](F)[C@]12C[C@H]2N | C=C1OCC=C1CC=N.F | 149
C=CC(C)(F)NC | C=C/C(C)=N\C.F | 164
CS[C@@](F)(C(C)=O)[C@H](C)N | CS/C(C(C)=O)=C(\C)N.F | 228
CNCC(O)(F)CO | CNC/C(O)=C/O.F | 233
C=CC(C)(F)CN | C=C/C(C)=C/N.F | 247
CC(C)(F)CF | CC(C)=CF.F | 264